Lowest calculated barriers found (gas phase, electronic energies; reactants and products apart; closed-shell steps only; machine-learned potential)

reactant: CSCC(F)(CF)C(=N)NO
product: CS/C=C(\CF)C(=N)NO.F
barrier: 2.60 ± 0.03 eV
reaction energy: 0.44 ± 0.03 eV

reactant: CSCC(F)(CF)C(=N)NO
product: CSCC(F)CF.N=C=[NH+][O-]
barrier: 3.98 ± 0.03 eV
reaction energy: 2.60 ± 0.03 eV

reactant: CSCC(F)(CF)C(=N)NO
product: CSCC(F)CF.N=C=NO
barrier: 4.23 ± 0.03 eV
reaction energy: 1.35 ± 0.03 eV

reactant: CSCC(F)(CF)C(=N)NO
product: CSCC(F)CF.N#CNO
barrier: 4.69 ± 0.09 eV
reaction energy: 1.11 ± 0.03 eV


reactant: CC1(C)CC(C(C)(C)O)S1
product: C=C(C)CC(S)C(C)(C)O
barrier: 2.35 ± 0.09 eV
reaction energy: 0.35 ± 0.03 eV

reactant: CC1(C)CC(C(C)(C)O)S1
product: C=CC(C)(C)O.CC(C)=S
barrier: 2.79 ± 0.09 eV
reaction energy: 1.28 ± 0.03 eV

reactant: CC1(C)CC(C(C)(C)O)S1
product: C.CC(=O)C1CC(C)(C)S1
barrier: 3.94 ± 0.03 eV
reaction energy: 0.49 ± 0.03 eV

reactant: CC1(C)CC(C(C)(C)O)S1
product: CC(C)=O.CC1(C)CCS1
barrier: 4.01 ± 0.03 eV
reaction energy: 0.71 ± 0.03 eV

reactant: CC1(C)CC(C(C)(C)O)S1
product: CC(C)=CC(S)C(C)(C)O
barrier: 4.14 ± 0.03 eV
reaction energy: 0.27 ± 0.03 eV


reactant: C[BH2-]O/C(OCCN)=[O+]\C
product: CBOC(OC)OCCN
barrier: 0.63 ± 0.03 eV
reaction energy: -1.01 ± 0.03 eV

reactant: C[BH2-]O/C(OCCN)=[O+]\C
product: C[BH2-][OH+]C1(OC)NCCO1
barrier: 1.63 ± 0.03 eV
reaction energy: 0.37 ± 0.03 eV

reactant: C[BH2-]O/C(OCCN)=[O+]\C
product: C[BH-]1C[O+]=C(OCCN)O1.[H][H]
barrier: 3.23 ± 0.03 eV
reaction energy: 0.00 ± 0.03 eV


reactant: C#COC#CC.N#CC(Br)Br
product: C#COC(=C=C)C(=N)C(Br)Br
barrier: 1.25 ± 0.03 eV
reaction energy: -1.18 ± 0.03 eV

reactant: C#COC#CC.N#CC(Br)Br
product: C=C(N=C=C(Br)Br)OC#CC
barrier: 1.53 ± 0.03 eV
reaction energy: -1.20 ± 0.03 eV


reactant: C=CC(C)(CC)C(=O)C#N
product: CC/C(C)=C/CN=C=C=O
barrier: 2.15 ± 0.03 eV
reaction energy: 1.98 ± 0.03 eV

reactant: C=CC(C)(CC)C(=O)C#N
product: C/C=C(\C)C(=O)C#N.C=C
barrier: 2.44 ± 0.03 eV
reaction energy: 0.83 ± 0.03 eV

reactant: C=CC(C)(CC)C(=O)C#N
product: C=C=C(C)CC.N=C=C=O
barrier: 3.53 ± 0.03 eV
reaction energy: 3.33 ± 0.03 eV

reactant: C=CC(C)(CC)C(=O)C#N
product: C=CC1(C)CCC(=N)C1=O
barrier: 3.77 ± 0.09 eV
reaction energy: -0.30 ± 0.03 eV


reactant: CN1C(O)=COCC1O
product: C/N=C(\O)COCC=O
barrier: 1.69 ± 0.03 eV
reaction energy: 0.16 ± 0.03 eV

reactant: CN1C(O)=COCC1O
product: CN/C(O)=C\OCC=O
barrier: 1.90 ± 0.03 eV
reaction energy: 0.60 ± 0.03 eV

reactant: CN1C(O)=COCC1O
product: C[NH+]1C([O-])=COCC1O
barrier: 1.91 ± 0.03 eV
reaction energy: 0.85 ± 0.03 eV

reactant: CN1C(O)=COCC1O
product: CN1C(=O)COCC1O
barrier: 1.97 ± 0.03 eV
reaction energy: -1.12 ± 0.03 eV

reactant: CN1C(O)=COCC1O
product: CN1C=COC=C1O.O
barrier: 2.86 ± 0.03 eV
reaction energy: 0.75 ± 0.03 eV